Computed activation energies (gas phase, no zero-point energy; closed-shell steps only; from a machine-learned potential)

CC(=O)C/C=C(/C)CF
  C=C(C)/C=C/C(C)=O.F   barrier 58 ± 1 kcal/mol
  C=C/C(C)=C/F.CC=O   barrier 65 ± 1 kcal/mol
  CC1(CF)CCC(=O)C1   barrier 69 ± 2 kcal/mol
  C=C=O.C=CC(C)CF   barrier 72 ± 1 kcal/mol
  C[C@H]1C=C[C@@](C)(CF)O1   barrier 75 ± 1 kcal/mol
  CC1=CC[C@](C)(O)[C@H]1F   barrier 78 ± 1 kcal/mol

C/C(=C\Cl)c1cccs1
  CC1=C2SC=C[C@H]2[C@@H]1Cl   barrier 50 ± 1 kcal/mol
  C/C(=C\Cl)C1=[SH]#CC=C1   barrier 89 ± 1 kcal/mol
  CC1=C(Cl)C12C=CCS2   barrier 107 ± 1 kcal/mol
  C/C(C#CCC=S)=C\Cl   barrier 110 ± 1 kcal/mol